Calculated relative energies of isomers, kJ/mol (gas phase, electronic energies; best shapes found; from a machine-learned potential)

isomer,energy
CC1=C(C#N)C(C)(NF)CO1,0
C=C1OCC(C)(NF)C1=C=N,137 ± 3
C=C(C=C=N)OC/C(C)=N/F,155 ± 3
CC(=C=C=N)OC/C(C)=N/F,192 ± 3

isomer,energy
CC(=O)C(C)CO,0
CC(CO)CC=O,31 ± 1
C/C(=C\CO)CO,84 ± 1
OC[C@H]1C[C@H]1CO,102 ± 1
C[C@H](CO)[C@@H]1CO1,122 ± 1

isomer,energy
C[C@H]1C[C@@H](N)C(=O)O1,0
NC1CCCOC1=O,25 ± 2
C=CCC(N)C(=O)O,46 ± 2
C[C@H]1C[C@]1(N)C(=O)O,51 ± 2
NC1C=CCC1(O)O,67 ± 2
C[C@H]1C[C@@H](C(=O)O)N1,72 ± 2
C=CCC(N)=C(O)O,132 ± 2

isomer,energy
OCC1(Cl)CCOCC1,0
C[C@H]1OCC[C@]1(Cl)CO,4 ± 3
C=CC(Cl)(CO)CCO,65 ± 3
C[C@H]1OC[C@@]1(Cl)CCO,87 ± 3